Calculated reactions, lowest barriers found (electronic energies, gas phase; reactants and products apart; closed-shell steps only)

**C=NN(N)O.Cn1[nH]onc(N)[nH]1**

| product | reaction energy (kJ/mol) | barrier (kJ/mol) |
|---|---|---|
| Cn1[nH]on(CNN(N)O)c(=N)[nH]1 | -24 ± 4 | 130 ± 4 |

**C=CCc1cc(CCl)n[nH]1**

| product | reaction energy (kJ/mol) | barrier (kJ/mol) |
|---|---|---|
| C[C@@H]1C[C@@]12C=C(CCl)N=N2 | 118 ± 3 | 256 ± 3 |
| ClCc1cc2n(n1)CCC2 | -50 ± 3 | 341 ± 9 |
| ClCC1=NN=C2CCCC12 | 44 ± 3 | 354 ± 3 |
| C#C.C=C1CC(CCl)=NN1 | 265 ± 3 | 360 ± 3 |